Partners for C/C=C\C#N: lowest computed barriers found (electronic energies, gas phase; relative to separate molecules; from a machine-learned potential, ±0.6 kcal/mol)

barrier and reaction energy in kcal/mol
1,3-butadiene → C[C@H]1CC=CC[C@H]1C#N   22.4   -42.4
isoprene → CC1=CC[C@H](C#N)[C@H](C)C1   22.7   -43.0
hydrogen bromide → C/C=C\C(=N)Br   28.9   -0.6
phenol → C[C@H]1[C@@H](C#N)[C@H]2C=C[C@@H]1C(O)=C2   35.0   +3.5
methyl vinyl ether → C=C[C@H](C#N)[C@H](C)OC   36.9   -18.4